Calculated relative energies of isomers, kcal/mol (gas phase, no zero-point energy; best shapes found)

CP1(O)=NCC(=S)CC1 < CP(O)N1CCC(=S)C1 < C=NP(C)CCC(O)=S < C=[N+]1P(C)CCC1(O)[S-] < CP1CCC(=S)CN1O < CP1CC=C(S)CN1O < C=C(S)CCP(C)#[N+][O-]
0, 2 ± 1, 23 ± 1, 34 ± 1, 53 ± 1, 54 ± 1, 77 ± 2

C=C1C[C@H](F)[C@@H](Cl)N1 < C=C=N[C@H](Cl)[C@H](C)F < C[C@@]1(F)C[C]N[C@@H]1Cl < C#CN[C@H](Cl)[C@H](C)F
0, 25 ± 1, 34 ± 1, 38 ± 1